[1,2] hydrogen shift, calculated (gas phase, no zero-point energy; closed-shell steps only; from a machine-learned potential, ±0.7 kcal/mol)

reaction energy, barrier in kcal/mol
COc1ccc(CC#[NH+])cc1 → C[O+]=C1C=CC(=CC=N)C=C1: 1.6, 39.9
CCCC/N=C(/C)NO → CCCC/N=C(/C)[NH2+][O-]: 25.5, 52.2
C[Si@@]1(O)C=N[C@@H](CCl)C1 → C[Si@@]1(O)[C]N[C@@H](CCl)C1: 35.8, 81.1
[NH+]#CCc1ccc(F)cc1 → N=C=CC1C=C[C+](F)C=C1: 37.1, 53.2
[NH+]#CCc1cccs1 → N=C/C=C1\C=CC=[S+]1: 3.6, 41.8
[NH+]#CCc1ccc(Cl)cc1 → N=C[CH+]c1ccc(Cl)cc1: 12.7, 43.4
[BH2-]1[O+]=C1C1CN1 → B1O[C@@H]1[C@H]1CN1: -19.1, 39.4
COc1ccc(CC#[NH+])cc1 → C[O+]=C1C=CC(C=C=N)C=C1: 23.0, 48.1
[NH+]#CCc1ccc(N)cc1 → N=CC=C1C=CC(=[NH2+])C=C1: -6.3, 37.5
CC(C#CS)/C=C/N → CC(=C/[C]S)/C=C/N: 22.6, 59.7